Computed barriers and reaction energies (electronic energies, gas phase; relative to separate molecules; closed-shell steps only; machine-learned potential, ±0.7 kcal/mol)

NC1CO[CH2:3]C1.N[N:1]=[C:2]=S>>N[C@@H]1CO[C@@H:3]([N:1](N)[CH:2]=S)C1
broken C3-H4; formed N1-C3, C2-H4
reaction energy -26 kcal/mol, activation energy 47 kcal/mol